Computed activation energies (gas phase, no zero-point energy; machine-learned potential, ±0.7 kcal/mol)

**C/C=C1\OC(C)N1C**
1. C/C=C([O-])/[N+](C)=C\C; barrier 34.1 kcal/mol  (ring opening)
2. CC=C=NC.CC=O; barrier 47.5 kcal/mol  (retro-[2+2] cycloaddition)
3. C/C=C/N(C)C(C)=O; barrier 97.1 kcal/mol
**C=CCS[C@@](C)(O)[C@H](C)F**
1. C=CCS.CC(=O)C(C)F; barrier 47.6 kcal/mol
2. C[C@@H]1CS[C@](C)([C@H](C)F)O1; barrier 52.9 kcal/mol
3. C=CCSC(C)(O)C=C.F; barrier 63.1 kcal/mol  (loss of hydrogen fluoride)
4. C=C(O)C(C)F.C=CCS; barrier 65.7 kcal/mol
5. C=CCSC(=C)C(C)F.O; barrier 75.0 kcal/mol  (loss of water)
6. C.C=CCSC(=O)C(C)F; barrier 85.3 kcal/mol  (loss of methane)
7. C=CC[C@@](C)(SO)[C@H](C)F; barrier 88.1 kcal/mol
8. C[C@H]1CS[C@@](C)(O)[C@]1(C)F; barrier 91.0 kcal/mol
9. C[C@H]1CS[C@@](O)([C@H](C)F)C1; barrier 92.3 kcal/mol
**COC(C)(F)CC=O**
1. CO/C(C)=C/C=O.F; barrier 47.8 kcal/mol  (loss of hydrogen fluoride)
2. C=C(CC=O)OC.F; barrier 49.5 kcal/mol  (loss of hydrogen fluoride)
3. C=C(F)OC.C=CO; barrier 67.8 kcal/mol
4. COC(C)(F)/C=C\O; barrier 71.9 kcal/mol  ([1,3] hydrogen shift)
5. C=C(F)CC=O.CO; barrier 77.1 kcal/mol  (loss of methanol)
6. C[C@@]1(F)C[C@H](O)CO1; barrier 79.3 kcal/mol